Calculated reactions and barriers (gas phase, electronic energies; reactants and products apart; closed-shell steps only; ±0.4 kcal/mol)

CPC1=C(C)[NH:2][O:1]1>>CPC(C(C)=[NH:2])=[O:1]
broken O1–N2
ΔE -57.7 kcal/mol   barrier 19.8 kcal/mol

---

CC[C:1](N)([OH:2])[OH:3]>>CC[C:1](N)=[O:3].[OH2:2]
broken C1–O2, O3–H4; formed O2–H4
ΔE -3.5 kcal/mol   barrier 36.3 kcal/mol

CC[C:1](O)([NH2:2])[OH:3]>>CC[C:1](O)=[O:3].[NH3:2]
broken C1–N2, O3–H4; formed N2–H4
ΔE -3.8 kcal/mol   barrier 36.8 kcal/mol

CC[C:1](O)([NH2:2])[OH:3]>>CC[C:1](O)=[NH:2].[OH2:3]
broken C1–O3, N2–H4; formed O3–H4
ΔE +7.8 kcal/mol   barrier 50.6 kcal/mol

C[CH2:1][C:2](N)(O)[OH:3]>>C[CH3:1].N[C:2](O)=[O:3]
broken C1–C2, O3–H4; formed C1–H4
ΔE -9.0 kcal/mol   barrier 76.2 kcal/mol

C[CH2:1][C:2](O)(O)[NH2:3]>>C[CH3:1].O[C:2](O)=[NH:3]
broken C1–C2, N3–H4; formed C1–H4
ΔE +9.6 kcal/mol   barrier 100.5 kcal/mol

---

F[CH:1](Br)[F:2].S=CS[CH:4]=[O:3]>>F[C@H:1](Br)[O:3][C@H:4](SC=S)[F:2]
broken C1–F2; formed C1–O3, F2–C4
ΔE -1.3 kcal/mol   barrier 73.4 kcal/mol

F[CH:1](F)Br.O=[CH:2][S:3]C=S>>O=[CH:2][C:1](F)(F)Br.S=C[SH:3]
broken C1–H4, C2–S3; formed C1–C2, H4–S3
ΔE +6.2 kcal/mol   barrier 74.6 kcal/mol